Isomers, calculated energies in kcal/mol (electronic energies, gas phase; best shapes found; ±0.6 kcal/mol)

CC1=CC2(COC2)NC1 < C/C(=C\C1=COC1)CN < CC1(C=C2COC2)CN1 < CC(=C=C1COC1)CN
0.0, 13.6, 25.8, 27.6

CC(=N)/N=C(/CO)CS < CC(=N)N(O)C1(C)CS1 < C=C(CS)N(O)C(C)=N < CC(=N)N1OC1(C)CS
0.0, 33.6, 36.8, 38.8

C=C[C@@H]1CC(=N)[C@@H]1C < C=C=CC/C(N)=C/C < C#C[C@@H]1C[C@]1(N)CC
0.0, 10.2, 19.6

C=C(C)C1CCCC1 < C[C@@]12CCCC[C@@H]1C2 < CC1(C)[C@@H]2CCC[C@@H]21
0.0, 2.5, 6.5